[1,3] hydrogen shift, calculated (gas phase, electronic energies; closed-shell steps only; machine-learned potential)

(barrier, reaction energy; kcal/mol)
- CS/C(=C\F)NO → CS/C(CF)=N\O: 46.7 ± 0.5, -14.8 ± 0.5
- C=CC1=NCNC1=O → C=CC1=NCN=C1O: 53.5 ± 0.6, +9.1 ± 0.6
- C=C(C)/N=N/C[SiH3] → C=C(C)/N=[NH+]/C[SiH2-]: 54.2 ± 0.5, +38.6 ± 2.1
- C/C=C(/O)OC(N)=O → C/C=C(/O)OC(=N)O: 56.8 ± 0.6, +21.9 ± 0.6
- O=C=C=CCCl → O=C=C/C=C/Cl: 59.6 ± 0.5, -16.6 ± 0.4
- O=C(S)C[N+](=O)[O-] → O=C(S)/C=[N+](\[O-])O: 61.2 ± 0.5, +9.9 ± 0.5
- OCC1=NN=CC1 → O/C=C1\CC=NN1: 71.5 ± 0.5, +5.1 ± 0.5